Calculated relative energies of isomers, eV (gas phase, electronic energies; best shapes found; from a machine-learned potential)

isomer,energy
C=C(C)C(=S)SN,0.00
CC1=C(SN)SC1,0.48 ± 0.02
CC1CSC1=S=N,1.29 ± 0.02

isomer,energy
NP1ONCC(CF)N1O,0.00
N=PONCC(CF)NO,0.88 ± 0.03
N=PN(O)C(CF)CNO,1.01 ± 0.03

isomer,energy
C[C@@H](Cl)S[C@H](C)C=O,0.00
C=CS[C@H](C)[C@@H](O)Cl,0.30 ± 0.02
C=CS[C@@H](O)[C@H](C)Cl,0.35 ± 0.02

isomer,energy
C[Si](C)(Cl)C=N,0.00
C[Si]1(C)NC1Cl,1.64 ± 0.02
C[Si](C)=[NH+][CH-]Cl,2.83 ± 0.02

isomer,energy
Cc1cc2c(s1)SO[SiH2]2,0.00
CC#CC1=C(S)SO[SiH2]1,1.71 ± 0.03
CC#CC1[SiH2]OSC1=S,1.77 ± 0.03
CC#CC([SiH]=O)C(=S)S,2.23 ± 0.03
C=C=C1[C@H]2[SiH2]OS[C@@]12S,2.92 ± 0.03
CC1=C=C2[SiH2]OSC2S1,3.07 ± 0.09

isomer,energy
C[C@H]1CN=N[C@H](C)C1,0.00
C/C=N/N=C\C(C)C,0.15 ± 0.03
C[C-](CC(C)C)[N+]#N,0.30 ± 0.02
C=CCC(C)NN=C,0.70 ± 0.02

isomer,energy
C[N+](C)=CC(O)CN,0.00
CN(C)C(C=O)C[NH3+],0.11 ± 0.02
CN(C)CC(O)C=[NH2+],0.24 ± 0.02
C[NH+](C)[C@H]1NC[C@@H]1O,0.45 ± 0.02

isomer,energy
NCC(=O)CC(O)S,0.00
NCC(O)(S)CC=O,0.10 ± 0.02
NCC(=S)CC(O)O,0.17 ± 0.02
NC[C@]1(S)C[C@H](O)O1,0.46 ± 0.02

isomer,energy
O=C(C=C=CP)ONC(O)F,0.00
O[C@]1(C=C=CP)ON[C@@H](F)O1,0.35 ± 0.03
ONC(F)O/C(O)=C\C#CP,0.94 ± 0.03
OC(=C=C=CP)ONC(O)F,1.56 ± 0.03

isomer,energy
CCOCN(S)C(C)O,0.00
CCON(CS)C(C)O,0.93 ± 0.03
CCOC(C)N(O)CS,1.11 ± 0.03
CCO[NH+](C[S-])C(C)O,1.82 ± 0.03